Loss of ethane, calculated barrier and reaction energy (electronic energies, gas phase; products apart; closed-shell steps only)

barrier, reaction energy in kcal/mol
- CCC(=S)C(S)C[SiH3] → CC.[SiH3]CC1SC1=S: 76.0 ± 0.6, 20.6 ± 0.6
- CC[C@](C)(O)[C@H](C)OCN → CC.CC(=O)C(C)OCN: 88.5 ± 0.7, 11.9 ± 0.7
- CC[C@](C)(O)O[C@@H](C)F → CC.CC(=O)OC(C)F: 91.2 ± 2.1, 0.9 ± 0.6
- C/C=C/C(=C=N)C(C)(N)CC → C/C=C/C(=C=N)C(C)=N.CC: 98.2 ± 0.8, 11.5 ± 0.8
- CCC(C)(N)SCCl → CC.CC(=N)SCCl: 101.3 ± 0.6, 14.8 ± 0.6
- CC[C@]1(OC)CC[C@H](C)[C@H]1N → CC.COC1=CC[C@H](C)[C@H]1N: 114.8 ± 0.8, 17.1 ± 0.8